Computed reactions and their energies (electronic energies, gas phase; reactants and products apart; closed-shell steps only; machine-learned potential, ±0.6 kcal/mol)

Reactant: [N-]=[N+]=NC(=O)CCCCC=O
Product: N#N.O=C=NCCCCC=O
Reaction energy: -52.1 kcal/mol

Reactant: [N-]=[N+]=NC(=O)CCCCC=O
Product: O=C=CCCCC=O.[N-]=[N+]=N
Reaction energy: +35.6 kcal/mol

Reactant: [N-]=[N+]=NC(=O)CCCCC=O
Product: O=C=N/N=N\CCCCC=O
Reaction energy: +17.6 kcal/mol

Reactant: C#[N+][O-].C/N=C\C=O
Product: C/N=C\C1OC=NO1
Reaction energy: -35.5 kcal/mol

Reactant: CC(O)NC=C=CCl
Product: CC=O.N=C/C=C/Cl
Reaction energy: -2.6 kcal/mol

Reactant: CC(O)NC=C=CCl
Product: CC=O.NC=C=CCl
Reaction energy: +15.6 kcal/mol

Reactant: CC(O)NC=C=CCl
Product: C/C=N/C=C=CCl.O
Reaction energy: +15.1 kcal/mol

Reactant: CC(O)NC=C=CCl
Product: C/C=N\C=C=CCl.O
Reaction energy: +18.6 kcal/mol

Reactant: CC(O)NC=C=CCl
Product: C=CNC=C=CCl.O
Reaction energy: +17.8 kcal/mol

Reactant: CC(O)NC=C=CCl
Product: CC1NC=C(CCl)O1
Reaction energy: -20.7 kcal/mol

Reactant: C=CO.C=NCBr
Product: O=CCCNCBr
Reaction energy: -29.3 kcal/mol

Reactant: C=CO.C=NCBr
Product: OCCC/N=C\Br
Reaction energy: -25.5 kcal/mol

Reactant: C=CO.C=NCBr
Product: OCCC/N=C/Br
Reaction energy: -20.8 kcal/mol

Reactant: C=CO.C=NCBr
Product: CC(O)C/N=C/Br
Reaction energy: -25.9 kcal/mol

Reactant: C=CO.C=NCBr
Product: CN(CBr)CC=O
Reaction energy: -24.1 kcal/mol

Reactant: C=CO.C=NCBr
Product: C=COCNCBr
Reaction energy: -14.7 kcal/mol

Reactant: CPCN1N=CS1
Product: CPC/N=N/C=S
Reaction energy: -6.0 kcal/mol

Reactant: CPCN1N=CS1
Product: CPC/N=N\C=S
Reaction energy: -3.8 kcal/mol

Reactant: CPCN1N=CS1
Product: C1N=NS1.C=PC
Reaction energy: +22.2 kcal/mol

Reactant: CPCN1N=CS1
Product: CP/C=N/NC=S
Reaction energy: -21.8 kcal/mol

Reactant: BO.C=NCOC(F)(F)F
Product: C=NCOBO.FC(F)F
Reaction energy: -35.7 kcal/mol